Lowest calculated barriers found (gas phase, electronic energies; relative to separate molecules; products apart, ions in contact; closed-shell steps only; machine-learned potential)

CC(=[NH2+])CC(C)=O
→ C.C/C(N)=C/C#[O+]: barrier 334 ± 2 kJ/mol   ΔE = 95 ± 2 kJ/mol
→ CC(=O)[NH+]=C(C)C: barrier 368 ± 2 kJ/mol   ΔE = 25 ± 2 kJ/mol
→ CC#N.CC(C)=[OH+]: barrier 403 ± 2 kJ/mol   ΔE = 43 ± 2 kJ/mol
→ C.CC(=O)CC#[NH+]: barrier 409 ± 2 kJ/mol   ΔE = 194 ± 2 kJ/mol

* * *

CC1=CCCC(F)O1
→ C=CC(C)=O.C=CF: barrier 253 ± 2 kJ/mol   ΔE = 152 ± 2 kJ/mol
→ CC(=O)CC/C=C\F: barrier 347 ± 2 kJ/mol   ΔE = 47 ± 2 kJ/mol
→ C=C=CCCC(O)F: barrier 354 ± 2 kJ/mol   ΔE = 126 ± 2 kJ/mol
→ C/C(O)=C/C/C=C\F: barrier 365 ± 3 kJ/mol   ΔE = 91 ± 2 kJ/mol
→ C/C=C/CCC(=O)F: barrier 393 ± 2 kJ/mol   ΔE = -15 ± 2 kJ/mol

* * *

NCCC(=[NH2+])C(=O)O
→ N=C(CC[NH3+])C(=O)O: barrier 10 ± 2 kJ/mol   ΔE = -12 ± 2 kJ/mol
→ N=C(CCN)C(O)=[OH+]: barrier 138 ± 2 kJ/mol   ΔE = 100 ± 2 kJ/mol
→ NC1=CC[NH2+]C1(O)O: barrier 220 ± 2 kJ/mol   ΔE = 33 ± 2 kJ/mol
→ NCCC=[NH2+].O=C=O: barrier 235 ± 2 kJ/mol   ΔE = -23 ± 2 kJ/mol

* * *

B/C=C(\C=C)OC=N
→ BCC(=O)C=C.C#N: barrier 146 ± 2 kJ/mol   ΔE = 16 ± 2 kJ/mol

* * *

ClC1=CCCC1.O/C=C(\F)S
→ O=C[C@@](F)(S)[C@H]1CCC[C@@H]1Cl: barrier 110 ± 3 kJ/mol   ΔE = -152 ± 3 kJ/mol
→ O=CC(F)(S)C1(Cl)CCCC1: barrier 110 ± 3 kJ/mol   ΔE = -143 ± 3 kJ/mol
→ O=C[C@@](F)(S)[C@@H]1CCC[C@H]1Cl: barrier 114 ± 3 kJ/mol   ΔE = -151 ± 3 kJ/mol

* * *

CNN(C#N)C(C)O
→ CC=O.CNN=C=N: barrier 171 ± 2 kJ/mol   ΔE = 92 ± 2 kJ/mol
→ CC=O.CNNC#N: barrier 222 ± 2 kJ/mol   ΔE = 66 ± 2 kJ/mol
→ C=CO.CNN=C=N: barrier 228 ± 2 kJ/mol   ΔE = 131 ± 2 kJ/mol
→ CC(O)N1C(=N)N1C: barrier 364 ± 3 kJ/mol   ΔE = 80 ± 2 kJ/mol
→ CNN1C(=N)CC1O: barrier 396 ± 2 kJ/mol   ΔE = 15 ± 2 kJ/mol

* * *

C=CO/C=C(/C)C=O
→ CC1=COC[C@@H]2O[C@H]12: barrier 207 ± 1 kJ/mol   ΔE = 20 ± 1 kJ/mol
→ CC1=COCCC1=O: barrier 235 ± 1 kJ/mol   ΔE = -116 ± 1 kJ/mol
→ CC1=COC(C)C1=O: barrier 256 ± 1 kJ/mol   ΔE = -127 ± 1 kJ/mol
→ C#C.CC(C=O)C=O: barrier 264 ± 2 kJ/mol   ΔE = 123 ± 1 kJ/mol
→ C=C.CC(=C=O)C=O: barrier 267 ± 1 kJ/mol   ΔE = 28 ± 1 kJ/mol

* * *

N[C@@]1(Cl)CC[C@H]1P
→ Cl.N=C1CCC1P: barrier 103 ± 2 kJ/mol   ΔE = 76 ± 2 kJ/mol
→ Cl.NC1=CCC1P: barrier 125 ± 2 kJ/mol   ΔE = 93 ± 2 kJ/mol
→ N=C(Cl)CCCP: barrier 363 ± 2 kJ/mol   ΔE = -30 ± 2 kJ/mol
→ CCC(P)C(=N)Cl: barrier 390 ± 2 kJ/mol   ΔE = -31 ± 2 kJ/mol

* * *

CC(=[NH2+])C1CC1
→ C=C/C=C(/C)[NH3+]: barrier 246 ± 2 kJ/mol   ΔE = 45 ± 2 kJ/mol
→ C[C@@]1([NH3+])[C@@H]2C[C@@H]21: barrier 302 ± 2 kJ/mol   ΔE = 129 ± 2 kJ/mol
→ C=C([NH3+])C1CC1: barrier 335 ± 2 kJ/mol   ΔE = 87 ± 2 kJ/mol
→ C.[NH+]#CC1CC1: barrier 396 ± 2 kJ/mol   ΔE = 167 ± 2 kJ/mol

* * *

O[C@@H](S)[C@@H]1N=NP1
→ OC(S)/C=N/N=P: barrier 92 ± 2 kJ/mol   ΔE = -17 ± 2 kJ/mol
→ N#N.OC(S)C=P: barrier 104 ± 9 kJ/mol   ΔE = -211 ± 2 kJ/mol
→ O.S=CC1N=NP1: barrier 165 ± 2 kJ/mol   ΔE = 52 ± 2 kJ/mol
→ C1=NNP1.O=CS: barrier 180 ± 2 kJ/mol   ΔE = 20 ± 2 kJ/mol
→ O=CC1N=NP1.S: barrier 205 ± 2 kJ/mol   ΔE = 52 ± 2 kJ/mol

* * *

C#CCSC.N=C=CNN
→ C=C(CSC)C(C#N)NN: barrier 75 ± 3 kJ/mol   ΔE = -281 ± 3 kJ/mol
→ C=C(CSC)C(=N)/C=N\N: barrier 113 ± 3 kJ/mol   ΔE = -286 ± 3 kJ/mol
→ C=C(CSC)NC#CNN: barrier 153 ± 3 kJ/mol   ΔE = -114 ± 3 kJ/mol

* * *

C=CCCP1NN1C.SC1CN=C1Cl
→ C=CCCP1N(C)N1C1=NCC1S.Cl: barrier 128 ± 4 kJ/mol   ΔE = -21 ± 4 kJ/mol
→ C[C@@H](CCP1NN1C)[C@@]1(Cl)N=C[C@H]1S: barrier 142 ± 4 kJ/mol   ΔE = -105 ± 4 kJ/mol
→ CC(CCP1NN1C)N1CC(S)=C1Cl: barrier 151 ± 4 kJ/mol   ΔE = -63 ± 4 kJ/mol
→ C[C@@H](CCP1NN1C)[C@@]1(Cl)N=C[C@@H]1S: barrier 159 ± 4 kJ/mol   ΔE = -105 ± 4 kJ/mol